Loss of formic acid: 6 computed examples (electronic energies, gas phase; products apart; machine-learned potential)

barrier, reaction energy in kcal/mol
OC(O)C1(F)OO1 → O=C(O)F.O=CO: 28.8 ± 2.1, -89.1 ± 0.5
CC(C)NC(O)O → CC(C)N.O=CO: 34.4 ± 0.5, 1.4 ± 0.5
CCC(F)(OC(O)O)C1=[S+][BH2-]1 → CCC(O)(F)C1=[S+][BH2-]1.O=CO: 37.4 ± 0.8, -2.4 ± 0.8
CN(CC=N)OC=O → C/N=C/C=N.O=CO: 38.2 ± 0.6, -26.7 ± 0.6
CN(CC=N)OC=O → C=NCC=N.O=CO: 43.6 ± 0.6, -21.0 ± 0.6
C=C(CC(O)O)OC → C=C(C)OC.O=CO: 36.4 ± 0.3, 0.6 ± 0.3